Lowest calculated barriers found (electronic energies, gas phase; products apart; from a machine-learned potential, ±0.6 kcal/mol)

# CC1=N[C@H](Cl)N[C@]1(C)N
- CC1=NC=NC1(C)N.Cl: Ea = 16.6 kcal/mol; energy change 10.9 kcal/mol  (loss of hydrogen chloride)
- C=C1NC(Cl)N=C1C.N: Ea = 73.5 kcal/mol; energy change 14.4 kcal/mol  (loss of ammonia)
- C=C1N[C@H](Cl)N[C@]1(C)N: Ea = 74.0 kcal/mol; energy change 5.0 kcal/mol  ([1,3] hydrogen shift)
# CNC1=CCCCS1
- C=C.C=CC(=S)NC: Ea = 48.6 kcal/mol; energy change 27.6 kcal/mol  (retro-[4+2] cycloaddition)
- C/N=C1/CCCCS1: Ea = 59.2 kcal/mol; energy change -5.2 kcal/mol  ([1,3] hydrogen shift)
- C[N-]C1=CCCC[SH+]1: Ea = 67.6 kcal/mol; energy change 60.6 kcal/mol  ([1,3] hydrogen shift)
- CN=C=CCCCS: Ea = 70.6 kcal/mol; energy change 26.3 kcal/mol
- C=CCCC(=S)NC: Ea = 70.6 kcal/mol; energy change 2.1 kcal/mol
- C=CSC(C=C)NC: Ea = 86.1 kcal/mol; energy change 28.7 kcal/mol
# CC1=C(O)COC=C1F
- C=C(O)/C(C)=C(/F)C=O: Ea = 25.8 kcal/mol; energy change -2.7 kcal/mol  (ring opening)
- CC1=C(F)COC=C1O: Ea = 46.5 kcal/mol; energy change 0.6 kcal/mol  ([1,5] hydrogen shift)
- CC1=C(F)COCC1=O: Ea = 72.8 kcal/mol; energy change -15.3 kcal/mol  ([1,5] hydrogen shift)
- CC1=C(F)[C@H]2O[C@H]2[C@@H]1O: Ea = 77.6 kcal/mol; energy change 8.1 kcal/mol